Computed reactions, easiest found (gas phase, no zero-point energy; reactants and products apart; from a machine-learned potential)

C=[O+][O-].CN

| product | barrier (eV) | reaction energy (eV) |
|---|---|---|
| CNCOO | -0.25 ± 0.02 | -2.25 ± 0.02 |
| C=O.C[NH2+][O-] | 0.65 ± 0.02 | -1.66 ± 0.02 |
| NCCOO | 1.07 ± 0.02 | -2.33 ± 0.02 |

C=CCN.C=[O+][O-]

| product | barrier (eV) | reaction energy (eV) |
|---|---|---|
| C=CCNCOO | -0.28 ± 0.02 | -2.25 ± 0.02 |
| NCC1CCOO1 | -0.11 ± 0.02 | -2.98 ± 0.02 |
| NCC1COOC1 | 0.02 ± 0.02 | -2.85 ± 0.02 |

NCOC(F)(F)F.O=CO

| product | barrier (eV) | reaction energy (eV) |
|---|---|---|
| OC(O)NCOC(F)(F)F | 1.81 ± 0.03 | -0.02 ± 0.03 |

COCN.O=CO

| product | barrier (eV) | reaction energy (eV) |
|---|---|---|
| COCNC(O)O | 1.68 ± 0.02 | -0.05 ± 0.02 |
| COCNC=O.O | 1.77 ± 0.02 | -0.18 ± 0.02 |
| COC=O.NCO | 2.94 ± 0.02 | +0.01 ± 0.02 |

CC(C)CN.O=CO

| product | barrier (eV) | reaction energy (eV) |
|---|---|---|
| CC(C)CNC(O)O | 1.46 ± 0.02 | -0.08 ± 0.02 |
| CC(C)(CN)C(O)O | 3.52 ± 0.02 | -0.31 ± 0.02 |
| CC(CN)CC=O.O | 3.55 ± 0.02 | +0.36 ± 0.02 |

CC(C)(C)CN.O=CO

| product | barrier (eV) | reaction energy (eV) |
|---|---|---|
| CC(C)(C)CNC(O)O | 1.44 ± 0.03 | -0.08 ± 0.03 |
| CC(C)(C)CNC=O.O | 1.60 ± 0.03 | -0.32 ± 0.03 |
| C=O.CC(C)(C)C=N.O | 2.78 ± 0.03 | +1.43 ± 0.03 |
| CC(C)(C)C(N)C(O)O | 3.48 ± 0.03 | -0.06 ± 0.03 |
| CC(C)(CN)CC(O)O | 3.60 ± 0.03 | +0.04 ± 0.03 |
| CC(C)(C)CO.NC=O | 3.79 ± 0.03 | +0.06 ± 0.03 |

NCc1ccc(Cl)cc1.O=CO

| product | barrier (eV) | reaction energy (eV) |
|---|---|---|
| OC(O)NCc1ccc(Cl)cc1 | 1.45 ± 0.04 | -0.09 ± 0.04 |
| NCC1=CC=C(Cl)CC1OC=O | 2.17 ± 0.04 | +0.68 ± 0.04 |
| NCC1=C[C@@H]2C(Cl)=C[C@H]1O[C@H]2O | 2.28 ± 0.04 | +1.49 ± 0.04 |
| NCC1=C[C@@H](OC=O)[C@H](Cl)C=C1 | 2.45 ± 0.04 | +0.81 ± 0.04 |

C#CCN.O=CO

| product | barrier (eV) | reaction energy (eV) |
|---|---|---|
| C=C(CN)OC=O | 1.27 ± 0.02 | -1.18 ± 0.02 |
| NC/C=C/OC=O | 1.57 ± 0.02 | -1.16 ± 0.02 |
| C#CCNC(O)O | 1.62 ± 0.02 | -0.08 ± 0.02 |
| NC=C=CC(O)O | 1.70 ± 0.02 | -0.20 ± 0.02 |
| NC=C=COCO | 2.39 ± 0.02 | +0.19 ± 0.02 |
| NCC#CC(O)O | 2.84 ± 0.02 | +0.04 ± 0.02 |

NCC=O.O=CO

| product | barrier (eV) | reaction energy (eV) |
|---|---|---|
| NCC(O)OC=O | 0.43 ± 0.02 | -0.58 ± 0.02 |
| O=CCNC(O)O | 1.56 ± 0.02 | -0.07 ± 0.02 |
| N/C=C\OC(O)O | 1.66 ± 0.02 | +0.20 ± 0.02 |
| NCC=O.O.[C-]#[O+] | 1.82 ± 0.02 | +0.39 ± 0.02 |
| NCC(=O)OCO | 2.36 ± 0.02 | -0.66 ± 0.02 |

NCC1CC1.O=CO

| product | barrier (eV) | reaction energy (eV) |
|---|---|---|
| OC(O)NCC1CC1 | 1.46 ± 0.02 | -0.07 ± 0.02 |
| O.O=CNCC1CC1 | 1.60 ± 0.02 | -0.28 ± 0.02 |
| NC[C@@H]1C[C@@H]1C(O)O | 3.33 ± 0.02 | -0.15 ± 0.02 |

C[Si](C)(C)CN.O=CO

| product | barrier (eV) | reaction energy (eV) |
|---|---|---|
| C[Si](C)(C)CNC(O)O | 1.40 ± 0.03 | -0.14 ± 0.03 |
| C[Si](C)(C)CNC=O.O | 1.61 ± 0.03 | -0.32 ± 0.03 |
| CC(O)O[Si](C)(C)CN | 2.64 ± 0.03 | -1.31 ± 0.03 |
| C[Si](C)(C)O.NCC=O | 3.11 ± 0.03 | -0.83 ± 0.03 |
| C[Si](C)(C)C(N)C=O.O | 3.17 ± 0.03 | +0.18 ± 0.03 |

C#[N+][O-].NCC1CCC1

| product | barrier (eV) | reaction energy (eV) |
|---|---|---|
| O/N=C\NCC1CCC1 | 0.68 ± 0.03 | -1.46 ± 0.03 |
| C#N.CCC(C=O)CN | 3.85 ± 0.09 | -2.78 ± 0.03 |